[3,3] sigmatropic shift: 12 computed examples (electronic energies, gas phase; closed-shell steps only; machine-learned potential)

barrier, reaction energy in kcal/mol
C=CC(=O)N=C=C=O | N#CC(=O)CC=C=O | 15.2 ± 0.6 | -37.1 ± 0.6
C=NC(S)C(=C=O)C=N | N=CC#COC/N=C/S | 54.0 ± 0.6 | 35.0 ± 0.6
C=NC(C)(C[SiH3])S/C(C)=C\N | CC(=S)C(N)C/N=C(\C)C[SiH3] | 21.2 ± 0.8 | -3.2 ± 0.8
C=C(NCP)[C@@H](C)[C@@H](C)C=O | C/C=C(/CO/C=C/C)NCP | 54.5 ± 0.8 | 19.5 ± 0.8
C[C@@H](C#CN)[C@]1(C)CC1=S | CC=C=C(N)SC1=C(C)C1 | 41.7 ± 0.7 | 12.7 ± 0.7
CN1NC(=S)CCC1=S | C/N=C1/CCC(=N)SS1 | 47.5 ± 0.6 | -11.1 ± 0.6
CN=C=CNC=N | C#CN(C)NC=N | 66.1 ± 0.5 | 35.8 ± 0.5
C=C(/N=C/C)OC(C)C(=C)S | C/C=N/C(=O)CC/C(S)=C\C | 31.3 ± 0.8 | -23.4 ± 0.8
CC(N)(NC=O)C(=S)C=O | C/C(N)=C(/C=O)SOC=N | 28.2 ± 0.7 | 9.0 ± 0.7
C=CNC(C)(C)C(=C)C | CC(C)=C(C)CCC=N | 34.4 ± 0.6 | -5.8 ± 0.6
C=CCC(C)/C(O)=C/O | C=CCC(O)/C(O)=C/C | 43.1 ± 0.4 | 0.3 ± 0.4
C=C=C(OC=C)C(CS)O[SiH3] | O=CCCC#CC(CS)O[SiH3] | 31.4 ± 0.8 | -18.7 ± 0.8